Computed reactions and their energies (gas phase, no zero-point energy; reactants and products apart)

{"reactant": "C[C@@]12C=CC(=O)[C@@H]1C2", "reactions_kcal_mol": [{"product": "C=C/C(C)=C\\C=C=O", "reaction_energy": 13.3, "error": 0.3}, {"product": "CC1=CCC(=O)C=C1", "reaction_energy": -12.9, "error": 0.3}, {"product": "CC12C=CC(O)=C1C2", "reaction_energy": 42.5, "error": 0.3, "type": "[1,3] hydrogen shift"}, {"product": "C=C1C=CC(O)=CC1", "reaction_energy": 1.0, "error": 0.3}]}

* * *

{"reactant": "BrC1CC=CC1.CC/C=C/CN1NO1", "reactions_kcal_mol": [{"product": "C/C=C\\[C@@H](CN1NO1)[C@H]1CC[C@H](Br)C1", "reaction_energy": -23.3, "error": 1.0, "type": "addition"}]}

* * *

{"reactant": "C=CC(S)NC.CC(=O)CO", "reactions_kcal_mol": [{"product": "CN/C(S)=C\\CC(C)(O)CO", "reaction_energy": -18.2, "error": 0.8, "type": "addition"}, {"product": "CNC(S)CCOCC(C)=O", "reaction_energy": -12.6, "error": 0.8, "type": "addition"}]}

* * *

{"reactant": "C/C(F)=C1\\NCN1C", "reactions_kcal_mol": [{"product": "C=[NH+]/C([N-]C)=C(\\C)F", "reaction_energy": 27.6, "error": 2.1, "type": "ring opening"}]}

* * *

{"reactant": "CCCSC(=C=O)OC", "reactions_kcal_mol": [{"product": "C=CC.COC(=S)C=O", "reaction_energy": 1.6, "error": 0.7, "type": "loss of propene"}, {"product": "COC1=C(O)C(C)CS1", "reaction_energy": -21.6, "error": 0.6}, {"product": "CO.[O-]C1=C=[S+]CCC1", "reaction_energy": 28.0, "error": 0.6, "type": "loss of methanol"}]}

* * *

{"reactant": "C=C(CO)[SiH](CCl)OC", "reactions_kcal_mol": [{"product": "C=C(CO)C[SiH](Cl)OC", "reaction_energy": -36.5, "error": 0.6}, {"product": "C=C(CO)[Si](C)(Cl)OC", "reaction_energy": -46.6, "error": 0.6}, {"product": "CO[Si@@H](CCl)[C@@]1(C)CO1", "reaction_energy": 10.9, "error": 0.6}, {"product": "CO[Si@@H](CCl)[C@H](C)C=O", "reaction_energy": -12.7, "error": 0.6}, {"product": "C=C(CO)[SiH2]CCl.C=O", "reaction_energy": 51.1, "error": 0.6, "type": "loss of formaldehyde"}]}